Calculated reaction energies (gas phase, electronic energies; reactants and products apart; closed-shell steps only)

# C=C=CCCC.FC1=C(S)CC1
- CCC/C=C\CC1(F)CCC1=S: ΔE = -42.6 ± 0.8 kcal/mol  (addition)
- C=C[C@H](CCC)[C@@]1(F)CCC1=S: ΔE = -41.8 ± 0.8 kcal/mol  (addition)
- C=C(CCCC)C1(F)CCC1=S: ΔE = -42.5 ± 0.8 kcal/mol  (addition)
- C=C[C@H](CCC)[C@@]1(F)CC=C1S: ΔE = -37.3 ± 0.8 kcal/mol  (addition)


# CC1=C=C(C)C(N)=C1
- C=C1C=C(C)C(N)=C1: ΔE = -60.2 ± 2.1 kcal/mol  ([1,3] hydrogen shift)
- CC1=C=C(C)C(=N)C1: ΔE = -1.3 ± 2.1 kcal/mol  ([1,3] hydrogen shift)
- CC1=C=C(N)C=C1C: ΔE = -1.7 ± 2.1 kcal/mol  ([1,5] shift of a group)
- CC1=CC(=N)C(C)=C1: ΔE = -60.0 ± 2.1 kcal/mol  ([1,5] hydrogen shift)


# CC#CC(C)=S.CC1=C(CS)C1
- CC1=C=C(C)[C@]2(C)C[C@]2(CS)S1: ΔE = -45.8 ± 0.8 kcal/mol  ([4+2] cycloaddition)
- C=C1C[C@]1(CS)[C@@](C)(S)C#CC: ΔE = -26.6 ± 0.8 kcal/mol  (addition)
- CC=C=C(C)SSCC1=C(C)C1: ΔE = -24.0 ± 0.8 kcal/mol  (addition)


# CCC1=C=C(F)OCC1
- C=C.CCC#CC(=O)F: ΔE = -6.6 ± 0.6 kcal/mol  (retro-[4+2] cycloaddition)
- C=C(C#CF)CC.C=O: ΔE = 29.4 ± 0.6 kcal/mol  (retro-[4+2] cycloaddition)
- CC/C(C#CF)=C/CO: ΔE = 9.7 ± 0.6 kcal/mol


# CN(C)C(=S)C(=S)S
- C[N+](C)=C(S)C(=S)[S-]: ΔE = 9.9 ± 0.6 kcal/mol  ([1,4] hydrogen shift)
- C[NH+](C)C(=S)C(=S)[S-]: ΔE = 21.2 ± 0.6 kcal/mol  ([1,4] hydrogen shift)


# C=CC1(C)CSCN1
- C/C=C(/C)CSC=N: ΔE = 4.2 ± 0.6 kcal/mol
- C=CC(C)(CS)N=C: ΔE = 16.0 ± 0.6 kcal/mol
- C=N.CC1=CCSC1: ΔE = 16.1 ± 0.6 kcal/mol
- C=CC(C)(C=S)NC: ΔE = 20.6 ± 0.6 kcal/mol
- C[C@H]1N2CSC[C@]12C: ΔE = 4.0 ± 0.6 kcal/mol
- C[C@H]1N2CSC[C@@]12C: ΔE = 8.3 ± 0.6 kcal/mol
- C=C/C(C)=C/SCN: ΔE = 9.4 ± 0.6 kcal/mol


# C[C@H](Br)P1CC[C@@H]1O
- Br.C=CP1CCC1O: ΔE = 21.5 ± 0.6 kcal/mol  (loss of hydrogen bromide)
- C[C@H]1CC[C@H](O)P1Br: ΔE = -32.7 ± 0.6 kcal/mol
- C[C@H]1[C@@H](O)CCP1Br: ΔE = -36.1 ± 0.6 kcal/mol
- C=C.CC(Br)/P=C\O: ΔE = 27.0 ± 0.6 kcal/mol  (retro-[2+2] cycloaddition)
- CC(Br)P1C=CC1.O: ΔE = 11.5 ± 0.6 kcal/mol  (loss of water)


# COC(N)N(C[SiH3])C(C)=O
- CO[C@H](N)N1C[SiH2]O[C@@H]1C: ΔE = -16.2 ± 0.7 kcal/mol
- CC(=O)NC[SiH3].COC=N: ΔE = 8.6 ± 0.7 kcal/mol
- C.CC(=O)N1C[SiH2]OC1N: ΔE = -35.9 ± 0.7 kcal/mol  (loss of methane)
- COC(N)N([SiH2]C)C(C)=O: ΔE = -29.9 ± 0.7 kcal/mol


# O[C@]12CC[C@H](C1)N[SiH2]C2
- N[SiH2]CC1(O)C=CCC1: ΔE = 8.6 ± 0.6 kcal/mol
- CCC1CC(=O)C[SiH2]N1: ΔE = -1.3 ± 0.6 kcal/mol
- C1=C2CCC1N[SiH2]C2.O: ΔE = 46.7 ± 0.6 kcal/mol  (loss of water)
- C[SiH2]NC1CCC(=O)C1: ΔE = 1.6 ± 0.6 kcal/mol
- CC1CCC(=O)C[SiH2]N1: ΔE = -1.5 ± 0.6 kcal/mol
- CC1(O)CCC=N[SiH2]C1: ΔE = 14.4 ± 0.6 kcal/mol


# CC(O)OC#CC(N)=O
- CC=O.NC(=O)C=C=O: ΔE = -20.2 ± 0.6 kcal/mol  (loss of acetaldehyde)
- C=CO.NC(=O)C=C=O: ΔE = -11.0 ± 0.6 kcal/mol
- CC(O)OC#CC(=N)O: ΔE = 13.2 ± 0.6 kcal/mol  ([1,3] hydrogen shift)


# C=C=C(S)C(C)=C=C=S
- C=C1C(=C=S)C(C)=C1S: ΔE = -13.1 ± 0.6 kcal/mol  (ring closure (ring of 4))
- C#C/C(S)=C(/C)C=C=S: ΔE = -8.4 ± 0.6 kcal/mol  ([1,5] hydrogen shift)
- C=C1S/C1=C(/C)C#CS: ΔE = 5.3 ± 0.6 kcal/mol
- C=CC(=S)C(C)=C=C=S: ΔE = -14.1 ± 0.6 kcal/mol  ([1,3] hydrogen shift)


# C/C(=C\N)CCNO
- C/C(=C\N)CC=N.O: ΔE = -26.4 ± 0.6 kcal/mol  (loss of water)